Computed reactions and their energies (gas phase, no zero-point energy; relative to separate molecules; products apart, ions in contact; closed-shell steps only; machine-learned potential)

CN(CS)CCC[SiH](C)C

| product | reaction energy (kcal/mol) | kind |
|---|---|---|
| C=CC[SiH](C)C.CNCS | 19 ± 1 |  |
| CCC[Si](C)(C)N(C)CS | -26 ± 1 |  |
| CN1CCC[Si]1(C)C.CS | -17 ± 1 | loss of methanethiol |
| C=CCN(C)CS.C[SiH2]C | 31 ± 1 |  |
| CN(CS)CC[Si](C)(C)C | -10 ± 1 |  |

CCN[C@@]1(Cl)C[C@H](C)[C@H]1C

| product | reaction energy (kcal/mol) | kind |
|---|---|---|
| CC/[NH+]=C1\C[C@H](C)[C@H]1C.[Cl-] | 4 ± 1 | dissociation |
| C/C=C/C.C=C(Cl)NCC | 24 ± 1 | retro-[2+2] cycloaddition |

C1OCC2=C1N2.O=C=C=C(O)P

| product | reaction energy (kcal/mol) | kind |
|---|---|---|
| O=C=C(C(O)=P)[C@@]12COC[C@@H]1N2 | -102 ± 1 | addition |
| O=C1/C(=C(/O)P)[C@@]23COC[C@@]12N3 | -86 ± 1 | [2+2] cycloaddition |
| [O-]C#C[C@@](O)(P)[C@]12COCC1=[NH+]2 | 3 ± 2 | addition |

C/C(P)=C(\C)C(C)F

| product | reaction energy (kcal/mol) | kind |
|---|---|---|
| C[C@@H](F)[C@@]1(C)P[C@@H]1C | -5 ± 1 |  |
| C/C=C(/C)C(C)=P.F | 11 ± 1 | loss of hydrogen fluoride |
| C/C=C(\C)C(C)=P.F | 11 ± 1 | loss of hydrogen fluoride |
| C=C/C(C)=C(/C)P.F | 13 ± 1 | loss of hydrogen fluoride |
| CC(=P)[C@@H](C)[C@@H](C)F | -1 ± 1 | [1,3] hydrogen shift |
| C/C=C(/C)C(C)(F)P | 3 ± 1 | [1,3] shift of a group |
| C=C(P)/C(C)=C/C.F | 14 ± 1 | loss of hydrogen fluoride |
| C.CC(=P)/C(C)=C/F | 17 ± 1 | loss of methane |